Isomers by computed energy, kcal/mol (gas phase, no zero-point energy; best shapes found)

| isomer | energy |
|---|---|
| O=C[C@@H]1CSN[C@H]1O | 0.0 |
| O[C@@H]1NSC[C@]12CO2 | 20.1 ± 0.6 |
| NSCC1(C=O)CO1 | 25.7 ± 0.6 |

| isomer | energy |
|---|---|
| CCC(=S)O/C(C)=C\C=O | 0.0 |
| C/C=C1\OC(C)=CC(O)S1 | 1.2 ± 0.7 |
| C[C@@H]1C(=S)O[C@@]1(C)/C=C/O | 5.1 ± 0.7 |

| isomer | energy |
|---|---|
| CC[C@@H]1CP(CC)[C@@H]1C | 0.0 |
| C/C=C(/CC)CPCC | 3.3 ± 0.6 |
| C=C(CC)C(C)PCC | 4.7 ± 0.6 |
| CCP[C@@H](C)[C@@H]1C[C@@H]1C | 12.1 ± 0.6 |

| isomer | energy |
|---|---|
| CC1C=C(O)CCC1 | 0.0 |
| C[C@@H]1CC=C[C@H](O)C1 | 4.8 ± 0.3 |
| C/C=C/C1CCCO1 | 17.7 ± 0.3 |
| C=CCC(O)/C=C/C | 26.1 ± 0.3 |
| C=CCC(C)/C=C\O | 26.2 ± 0.3 |

| isomer | energy |
|---|---|
| C/C(F)=C(\F)CSC(=O)Cl | 0.0 |
| C=C(F)C(C)(F)SC(=O)Cl | 2.0 ± 0.7 |
| C=C(F)C(C)(F)OC(=S)Cl | 15.8 ± 0.7 |

| isomer | energy |
|---|---|
| CNC(=O)C(=S)SC | 0.0 |
| C/N=C(/O)C(=S)SC | 18.9 ± 0.6 |
| C=N/C(O)=C(\S)SC | 30.0 ± 0.6 |
| C/N=C1/OC1(S)SC | 53.6 ± 0.6 |